[4+2] cycloaddition: 9 computed examples (gas phase, no zero-point energy; relative to separate molecules; machine-learned potential)

reaction energy in kJ/mol
Cc1ccoc1C.FC1=C(Cl)S1 → CC1=C[C@@H]2O[C@@]1(C)[C@]1(Cl)S[C@]21F: -198 ± 4
C=C(C)CN.O=NC1=C(F)C1 → C[C@@]1(CN)C[C@@]2(F)CC2=NO1: -260 ± 3
C#CC=C=CCl.PC1C=C1 → P[C@@H]1[C@H]2C=C=C/C(=C/Cl)[C@@H]12: -285 ± 3
C1=CN=CCN=1.O=N/C(S)=C/F → F[C@@H]1C(S)=NO[C@H]2CN=C=CN21: -191 ± 4
C=C(C)/C=C\Cl.N=CSO → CC1=C[C@@H](Cl)N[C@H](SO)C1: -159 ± 3
C/C=N/C=N.C=C=C1C=CN1 → C=C1C2=C[C@@H](N2)[C@H](C)N1C=N: -37 ± 3
O/N=C(/Cl)N=S.O=C1ONCS1 → ON1C(Cl)=NSOC12ONCS2: -54 ± 9
CC(=N)C=C=O.S=C1C=CC1 → CC(=N)[C@@H]1C(=O)SC2=C[C@@H]1C2: -2 ± 3
C=C(S)ONC.S=C=C=C1CO1 → CNO[C@@]1(S)CSC#C[C@]12CO2: -36 ± 4